Calculated relative energies of isomers, kcal/mol (gas phase, electronic energies; best shapes found; from a machine-learned potential, ±0.6 kcal/mol)

CC(=O)C(=S)C=N  0
CC1(O)N=CC1=S  15
CC12ON1CC2=S  55

C[SiH](C)C1(C)CN=CN1N  0
C[SiH](C)C1(C)CN/C1=N/N  10
C=C(CN/C=N/N)[SiH](C)C  11
C[Si](C)=C1CNC(NN)C1  32
C=C(CN/[C-]=N/[NH3+])[SiH](C)C  56

CC1(C)CCPC1  0
CC(C)C1CP1C  13
CPCC=C(C)C  15
C=CC(C)(C)PC  18

NC1(N)CC=CC1=O  0
N=C(N)CCC=C=O  12
N[C@]12CC=C[C@@]1(O)N2  26
C=C/C=C(/[O-])C(N)=[NH2+]  27
NC1([NH3+])C=CC=C1[O-]  33
NC1(N)CC=C=C1O  66

CC1=C2C[C@H](N)C[C@H]2CN1  0
C=C(N)CC1=CCNC1C  10
CC1NCCC12CC(=N)C2  14
C=C/C(=C\CN)CC(=C)N  22
C[C@H]1NC[C@@H]2C[C@@]3(N)C[C@]213  29

Cn1cccc1CN  0
C/N=C1\CC=C1CN  38
C/N=C1/CC=C1CN  39
C=NC1CC=C1CN  45
CN1[C]C=CC1CN  50
CN1[C@H]2C=C[C@]21CN  73
CN1[C@H]2C=C(CN)[C@H]21  73

C/C=C(/C=C1\CS1)CO  0
C=CC(=C=CCS)CO  9
C/C=C(/C#CCS)CO  9
C=C=C=C(CO)C(C)S  16

CC1CC2=CCN=C2O1  0
C=C=C1CC(C)OC1=N  20
C=C=C(C#N)CC(C)O  25
C=C=C(C=N)CC(C)=O  26
C=C=C(/C=C\C)C(=N)O  29
C=C=C(CC=C)C(=N)O  30

CC[C@H]1N=C[C@@H]1CC#N  0
C/C=C/N=C\C=C\C=N  8
CC/C=N/C=C/C=C=N  14
CC[C@H]1N=C[C@@H]1C=C=N  26

CC1CC[SiH2]S1  0
C[C@H]1CC[Si@@H]1S  11
C/C=C/C[SiH2]S  15
C/C=C/[SiH2]CS  34